Calculated reaction energies (gas phase, electronic energies; products in contact; ±0.02 eV)

reaction, reaction energy (eV)
COCN=[N+]=CCO>>COC/[NH+]=N/C1CO1,0.34
COCN=[N+]=CCO>>C#[N+]NCOC.C=O,0.67
COCN=[N+]=CCO>>COC[NH+]1N=CCO1,0.32
COCN=[N+]=CCO>>COC[N+]1=NC1CO,0.76
COCN=[N+]=CCO>>CO/C=[NH+]/N=C\CO,-1.56
COCN=[N+]=CCO>>C#[N+]N(CO)COC,0.21
COCN=[N+]=CCO>>C=C/N=[N+](\O)COC,0.62
COCN=[N+]=CCO>>C=C[N+]#N.C=O.CO,-0.13